Calculated relative energies of isomers, kcal/mol (gas phase, no zero-point energy; best shapes found; ±0.6 kcal/mol)

N=C=NC1CCCCP1  0.0
N=C1CCCCC(P)=N1  3.1
C=CCCC(P)NC#N  21.9
C=CCCC(P)N=C=N  24.2

CC(=O)CSP  0.0
CC1(OP)CS1  14.7
C/C(=C\S)OP  17.8
CC(C=S)OP  19.0
C=C(CS)OP  19.4

C[C@@H]1C[C@](C)(F)N=CO1  0.0
C=CCC(C)(F)NC=O  3.8
C=NC(C)(F)CC(C)=O  10.3

CC1=CCCC[C@@H](C)[C@]1(N)Cl  0.0
C/C=C/CCCC(C)C(=N)Cl  13.0
C=C[C@@H](C)C(N)(Cl)[C@H](C)C=C  21.3